Calculated relative energies of isomers, kJ/mol (gas phase, electronic energies; best shapes found)

CCN[C@@H]1C(=O)[C@@H](O)C[C@@H]1C < CCN[C@@H]1C(=O)[C@H](O)C[C@@H]1C < CCN[C@@H]1C(O)=C(O)C[C@H]1C < CCN/C=C(\O)C1CCCO1 < C=CCC(O)/C(O)=C/NCC
0, 2 ± 3, 34 ± 3, 69 ± 3, 104 ± 3

N=C(N=O)C(F)=S < O=NC1=C(F)SN1 < FC(=S)C1=NON1 < O[N-]C12[N+]#S1=C2F < FC12O[N-]C13N[S+]32
0, 77 ± 9, 86 ± 9, 131 ± 9, 155 ± 9

C[C+](Cl)C(C)C < CC(C)C1C[Cl+]1 < C[CH+]C(C)CCl < CC(C)C[CH+]Cl
0, 45 ± 2, 52 ± 2, 63 ± 2

C=C/N=C(\C=O)C=C=S < O=C1C(=S)C=C1N1CC1 < O=C=C(C=C=S)N1CC1 < O=C=C1C=C([S-])[N+]12CC2
0, 34 ± 3, 113 ± 3, 186 ± 3

C=C1[C@@H](C)[C@@H](O)C[Si@H]1C < C=C(C(C)C=O)[SiH](C)C < C=C(CC)[SiH](C)CC=O < C/C=C(\C)[SiH](C)/C=C/O < C[C@H]1[C@@H](O)C[Si@H]2C[C@@]12C
0, 17 ± 3, 19 ± 3, 42 ± 3, 102 ± 3

Bc1[nH]ccc1CCl < BC1=C(CCl)CC=N1 < BC1=NCC=C1CCl
0, 104 ± 2, 116 ± 2

CNNCC(C)C#N < CCCN(C#N)NC < CNN1CC(C)C1=N < CN[N-]CC(C)C#[NH+]
0, 27 ± 2, 40 ± 2, 247 ± 9

C=C(OC=O)C(Cl)C[SiH3] < C[SiH2]/C(Cl)=C1\COCO1 < [SiH3]C/C(Cl)=C1\COCO1
0, 1 ± 3, 54 ± 3

CC1(C)COC(C)(Br)O1 < CC1(C)COC(Br)CO1 < C=C(Br)OCC(C)(C)O
0, 61 ± 3, 100 ± 3

CC1C=N/C1=C\F < C/C=C/N=C=CF < C#C/N=C\C(C)F < CC/C=N/C#CF
0, 22 ± 2, 23 ± 2, 102 ± 2